Calculated reactions, lowest barriers found (gas phase, no zero-point energy; reactants and products apart)

Reactant: CC(C)(O)/C(F)=C/N(O)S
Product: CC(C)(O)C(F)/C=[N+](/O)[S-]
Barrier: 36.1 ± 0.7 kcal/mol
Reaction energy: -11.3 ± 0.7 kcal/mol

Reactant: CC(C)(O)/C(F)=C/N(O)S
Product: CC(C)(O)C(O)(F)/C=N/S
Barrier: 38.0 ± 2.1 kcal/mol
Reaction energy: -53.0 ± 0.7 kcal/mol

Reactant: CC(C)(O)/C(F)=C/N(O)S
Product: CC(C)(O)/C(F)=C/N=S.O
Barrier: 39.0 ± 0.7 kcal/mol
Reaction energy: -13.5 ± 2.1 kcal/mol

Reactant: CC(C)(O)/C(F)=C/N(O)S
Product: C=C(C)/C(F)=C/N(O)S.O
Barrier: 70.6 ± 0.7 kcal/mol
Reaction energy: 11.6 ± 0.7 kcal/mol


Reactant: [C-]#[N+]/C=P\C=C/C
Product: C#[N+][CH-]/P=C\C=C
Barrier: 36.5 ± 0.5 kcal/mol
Reaction energy: 27.9 ± 0.5 kcal/mol


Reactant: CC1[OH+][BH-]1C(C)(O)O
Product: CC(=O)[BH-]1[OH+]C1C.O
Barrier: 48.0 ± 0.6 kcal/mol
Reaction energy: 3.3 ± 0.6 kcal/mol

Reactant: CC1[OH+][BH-]1C(C)(O)O
Product: C.CC1[OH+][BH-]1C(=O)O
Barrier: 80.7 ± 0.6 kcal/mol
Reaction energy: -5.7 ± 0.6 kcal/mol


Reactant: PCSCC1[BH2-][NH2+]1
Product: NBCCSCP
Barrier: 48.3 ± 0.5 kcal/mol
Reaction energy: -37.9 ± 0.5 kcal/mol

Reactant: PCSCC1[BH2-][NH2+]1
Product: [BH3-]/[NH+]=C/CSCP
Barrier: 52.2 ± 0.5 kcal/mol
Reaction energy: 5.4 ± 0.5 kcal/mol

Reactant: PCSCC1[BH2-][NH2+]1
Product: PCSCC1BN1.[H][H]
Barrier: 52.3 ± 0.6 kcal/mol
Reaction energy: 32.0 ± 0.5 kcal/mol

Reactant: PCSCC1[BH2-][NH2+]1
Product: C=P.SCC1[BH2-][NH2+]1
Barrier: 52.9 ± 0.5 kcal/mol
Reaction energy: 23.3 ± 0.5 kcal/mol

Reactant: PCSCC1[BH2-][NH2+]1
Product: BNCCSCP
Barrier: 61.7 ± 0.5 kcal/mol
Reaction energy: -23.6 ± 0.5 kcal/mol


Reactant: C#CCP.COC(=O)S
Product: C=C(CP)OC(=S)OC
Barrier: 26.8 ± 0.6 kcal/mol
Reaction energy: -20.2 ± 0.6 kcal/mol

Reactant: C#CCP.COC(=O)S
Product: COC(=S)O/C=C/CP
Barrier: 34.6 ± 0.7 kcal/mol
Reaction energy: -20.2 ± 0.6 kcal/mol

Reactant: C#CCP.COC(=O)S
Product: COC(O)(S)C=C=CP
Barrier: 44.1 ± 0.6 kcal/mol
Reaction energy: 4.3 ± 0.6 kcal/mol

Reactant: C#CCP.COC(=O)S
Product: C=C(P)CSC(=O)OC
Barrier: 52.9 ± 2.1 kcal/mol
Reaction energy: -36.3 ± 0.6 kcal/mol

Reactant: C#CCP.COC(=O)S
Product: COC(=O)S/C=C/CP
Barrier: 53.8 ± 0.6 kcal/mol
Reaction energy: -36.8 ± 0.6 kcal/mol

Reactant: C#CCP.COC(=O)S
Product: C=C(CP)SC(=O)OC
Barrier: 59.9 ± 0.6 kcal/mol
Reaction energy: -35.6 ± 0.6 kcal/mol


Reactant: NNC1=CNCOS1
Product: C=O.N=CC(=S)NN
Barrier: 23.3 ± 0.6 kcal/mol
Reaction energy: -1.0 ± 0.6 kcal/mol

Reactant: NNC1=CNCOS1
Product: C=N/C=C(/NN)SO
Barrier: 38.6 ± 0.6 kcal/mol
Reaction energy: 4.2 ± 0.6 kcal/mol

Reactant: NNC1=CNCOS1
Product: N/N=C1/CNCOS1
Barrier: 58.2 ± 0.6 kcal/mol
Reaction energy: -11.8 ± 0.6 kcal/mol


Reactant: C/C=C(C=N)\N=C(/O)CO
Product: CC/C(C=N)=N\C(=O)CO
Barrier: 33.6 ± 0.7 kcal/mol
Reaction energy: 2.2 ± 0.7 kcal/mol

Reactant: C/C=C(C=N)\N=C(/O)CO
Product: C=O.O.[C-]#[N+]/C(C=N)=C\C
Barrier: 69.7 ± 0.7 kcal/mol
Reaction energy: 52.2 ± 0.7 kcal/mol


Reactant: CNC(=N)C=O
Product: C/N=C(/N)C=O
Barrier: 53.3 ± 0.4 kcal/mol
Reaction energy: 5.7 ± 0.4 kcal/mol

Reactant: CNC(=N)C=O
Product: C/N=C1\NC1O
Barrier: 53.6 ± 0.4 kcal/mol
Reaction energy: 39.4 ± 0.4 kcal/mol

Reactant: CNC(=N)C=O
Product: CN[C]N.[C-]#[O+]
Barrier: 57.4 ± 0.4 kcal/mol
Reaction energy: 28.6 ± 0.4 kcal/mol

Reactant: CNC(=N)C=O
Product: CN1C(=N)C1O
Barrier: 58.6 ± 0.4 kcal/mol
Reaction energy: 37.4 ± 0.4 kcal/mol

Reactant: CNC(=N)C=O
Product: CN.N#CC=O
Barrier: 64.4 ± 0.4 kcal/mol
Reaction energy: 26.0 ± 0.4 kcal/mol

Reactant: CNC(=N)C=O
Product: CNC#N.[C-]#[O+].[H][H]
Barrier: 75.2 ± 0.4 kcal/mol
Reaction energy: 33.1 ± 0.4 kcal/mol

Reactant: CNC(=N)C=O
Product: CN1C(=N)C1=O.[H][H]
Barrier: 82.3 ± 0.4 kcal/mol
Reaction energy: 59.1 ± 0.4 kcal/mol


Reactant: C#CC12[CH-][S+]1O2.F[C@@]12N=N[C@@H]1O2
Product: FC12OC1N1C3[S+]4OC34[C-]=CN12
Barrier: 16.3 ± 0.8 kcal/mol
Reaction energy: -21.3 ± 0.9 kcal/mol


Reactant: C=CCOC[O+](C)[B-](F)(F)F
Product: C=CCOCF.COB(F)F
Barrier: 40.5 ± 0.8 kcal/mol
Reaction energy: 28.4 ± 0.8 kcal/mol

Reactant: C=CCOC[O+](C)[B-](F)(F)F
Product: C=CC.COC=O.FB(F)F
Barrier: 46.9 ± 0.8 kcal/mol
Reaction energy: 1.4 ± 0.8 kcal/mol

Reactant: C=CCOC[O+](C)[B-](F)(F)F
Product: C=CCOCOB(F)F.CF
Barrier: 69.3 ± 0.8 kcal/mol
Reaction energy: 21.6 ± 0.8 kcal/mol

Reactant: C=CCOC[O+](C)[B-](F)(F)F
Product: C[O+](COC1CC1)[B-](F)(F)F
Barrier: 73.7 ± 2.1 kcal/mol
Reaction energy: 5.5 ± 0.8 kcal/mol

Reactant: C=CCOC[O+](C)[B-](F)(F)F
Product: C.C=CC/[O+]=C\O[B-](F)(F)F
Barrier: 85.7 ± 0.8 kcal/mol
Reaction energy: -12.1 ± 0.8 kcal/mol

Reactant: C=CCOC[O+](C)[B-](F)(F)F
Product: C=CCO.F[B-](F)(F)[O+]1CC1
Barrier: 105.6 ± 0.8 kcal/mol
Reaction energy: 25.8 ± 0.8 kcal/mol


Reactant: CN=C=C(C)O.O=C(Br)C(O)F
Product: C/N=C(\C(C)=O)[C@@](O)(Br)[C@@H](O)F
Barrier: 8.4 ± 0.8 kcal/mol
Reaction energy: -39.0 ± 0.8 kcal/mol


Reactant: C[C@@H]1S[C@@H](O)O[C@H]1CN
Product: C[C@H](SC=O)[C@@H](O)CN
Barrier: 48.5 ± 0.6 kcal/mol
Reaction energy: 4.0 ± 0.7 kcal/mol